Calculated reactions, lowest barriers found (gas phase, electronic energies; reactants and products apart; closed-shell steps only)

Start: OCC1(S)CCN1

| product | reaction energy (kcal/mol) | barrier (kcal/mol) | kind |
|---|---|---|---|
| OCC1([S-])CC[NH2+]1 | 11 ± 1 | 28 ± 1 | [1,3] hydrogen shift |
| NCCC(=S)CO | -8 ± 1 | 35 ± 1 |  |
| O/C=C1\CCN1.S | 26 ± 1 | 48 ± 1 | loss of hydrogen sulfide |
| O.S=C1CCNC1 | -5 ± 1 | 54 ± 1 | loss of water |
| CCNC(=S)CO | -23 ± 1 | 70 ± 1 |  |

Start: CN1C=CNC(=C=O)C1

| product | reaction energy (kcal/mol) | barrier (kcal/mol) | kind |
|---|---|---|---|
| C=[N+]1C=CN/C(=C\[O-])C1 | 9 ± 1 | 37 ± 1 | [1,5] hydrogen shift |
| C=C1NC(/C=N/C)C1=O | 0 ± 1 | 51 ± 1 | [3,3] sigmatropic shift |
| C/[N+](=C/C=N)CC#C[O-] | 48 ± 1 | 53 ± 2 | ring opening |
| CN1C=CN=CC1.[C-]#[O+] | -12 ± 1 | 64 ± 1 | loss of carbon monoxide |

Start: C=C(C)/C=C/O.ClC1(Br)CNO1

| product | reaction energy (kcal/mol) | barrier (kcal/mol) | kind |
|---|---|---|---|
| CC(C)=C[C@@H](O)[C@@H]1NO[C@@]1(Cl)Br | -21 ± 1 | 50 ± 1 | addition |

Start: C[BH-](C)[O+]1CC1O

| product | reaction energy (kcal/mol) | barrier (kcal/mol) | kind |
|---|---|---|---|
| CB(C)OCCO | -59 ± 1 | 31 ± 1 |  |
| CB(C)OC(C)O | -71 ± 1 | 41 ± 1 |  |
| C[BH-](C)[OH+]C[C]O | 35 ± 1 | 58 ± 1 |  |